Calculated relative energies of isomers, kJ/mol (gas phase, no zero-point energy; best shapes found; ±3 kJ/mol)

C[C@@H]1[C@@H](Cl)OC[C@@]1(C)O < C[C@H](C=O)[C@](C)(O)CCl < CCC(Cl)OCC(C)=O < CO[C@H](Cl)[C@@H](C)C(C)=O < C/C(=C\Cl)C(C)(O)CO
0, 4, 26, 28, 52

---

COP(C)(=O)OC[SiH3] < CO[PH]1(C)OC[SiH2]O1 < COP1(C)(O[SiH3])CO1 < C=P(O)(OC)OC[SiH3] < COP1(C)(O)OC1[SiH3]
0, 29, 94, 181, 195